Loss of ethane, calculated barrier and reaction energy (electronic energies, gas phase; products apart; closed-shell steps only; machine-learned potential)

barrier, reaction energy in kcal/mol
CC[C@]1(N)C(C)=CC[C@H]1C → CC.CC1=C(N)C(C)C=C1: 71.6 ± 0.7, 16.3 ± 0.7
CCC1(O)CCC1(C)C → CC.CC1(C)CCC1=O: 87.5 ± 0.4, 9.2 ± 0.4
C=C(Cl)C(O)(CC)CC → C=C(Cl)C(=O)CC.CC: 88.8 ± 0.7, 11.3 ± 0.6
CCC(C)NOCN → C/C=N/OCN.CC: 101.9 ± 0.6, 9.4 ± 0.6
CCC(COC)PN → CC.COC/C=P\N: 88.0 ± 2.1, 15.6 ± 0.6
C=CPC(C)(F)CC → C=C/P=C(/C)F.CC: 91.2 ± 0.6, 20.9 ± 0.6
CC[SiH2]/N=C(/N)C(O)[SiH3] → CC.NC1=N[SiH2]OC1[SiH3]: 43.9 ± 0.6, -19.0 ± 0.6
CC[Si@H](C)C[C@H](C)OC → CC.COC(C)/C=[SiH]\C: 98.9 ± 0.6, 48.9 ± 0.6
CCC(=O)CC#N → CC.N#CC=C=O: 87.3 ± 0.5, 27.9 ± 0.5
C=CC(O)(CC)N=C → C=CC(=O)N=C.CC: 84.7 ± 0.6, 6.1 ± 0.6
CCC(N)C(=S)C#N → CC.N#CC(=S)C=N: 109.3 ± 0.6, 22.0 ± 0.6
CCC(S)(CBr)NN → CC.NNC(=S)CBr: 76.5 ± 0.6, 2.8 ± 0.6